Ring closure (ring of 5), calculated barrier and reaction energy (gas phase, no zero-point energy; machine-learned potential)

(barrier, reaction energy; kcal/mol)
COC/C=C/C=[N+]=[N-] | COCC1C=CN=N1 | 24 ± 1 | -12 ± 1
[N-]=[N+]=C/C=C/CO | OCC1C=CN=N1 | 25 ± 1 | -13 ± 1
[N-]=[N+]=NC(=O)/C=C/CBr | BrC/C=C/c1nnno1 | 18 ± 1 | 13 ± 1
C=CC(=N)C(=S)C=N | N=CC1=[S+]CC=C1[NH-] | 34 ± 2 | 16 ± 2
[N-]=[N+]=N/C=C/CS | SCC1C=NN=N1 | 33 ± 1 | -6 ± 1
[N-]=[N+]=NC(=O)/C=C/CC=O | O=CC/C=C/c1nnno1 | 20 ± 1 | 14 ± 1